Computed barriers and reaction energies (gas phase, no zero-point energy; relative to separate molecules; products apart, ions in contact)

reactant: C=C(CC)C(=[CH2:1])[C:2](=O)[S:3][CH3:4]
product: C=C(CC)C([CH3:1])=[C:2]=O.[S:3]=[CH2:4]
bonds: broken C2–S3, C4–H5; formed C1–H5
reaction energy: +1.57 ± 0.03 eV
barrier: 2.37 ± 0.03 eV

reactant: C=C(C(=O)SC)[C:2](C[CH3:3])=[CH2:1]
product: C=C(C(=O)SC)[C:2]1([CH3:1])C[CH2:3]1
bonds: broken C3–H4; formed C1–H4, C2–C3
reaction energy: +0.27 ± 0.03 eV
barrier: 3.36 ± 0.09 eV

reactant: C=C(C[CH3:1])[C:2](C(=O)SC)=[CH2:3]
product: C=C1C[CH2:1][CH2:3][CH:2]1C(=O)SC
bonds: broken C1–H4; formed C1–C3, C2–H4
reaction energy: -0.64 ± 0.03 eV
barrier: 4.00 ± 0.03 eV

reactant: CC(=O)[C@@H](O)[C@@H:2](C#[CH:1])[O:3][CH3:4]
product: CC(=O)C(O)[CH:2]=C=[CH2:1].[O:3]=[CH2:4]
bonds: broken C2–O3, C4–H5; formed C1–H5
reaction energy: +0.42 ± 0.02 eV
barrier: 2.10 ± 0.02 eV

reactant: C#C[C@@H:1](OC)[C@@H:2](C(C)=O)[OH:3]
product: C#C[CH2:1]OC.CC(=O)[CH:2]=[O:3]
bonds: broken C1–C2, O3–H4; formed C1–H4
reaction energy: +0.99 ± 0.02 eV
barrier: 4.44 ± 0.02 eV

reactant: CN(C)[CH3:2].C[Si](C)(Cl)C[N+](=O)[O-:1]
product: C[N+](C)=[CH2:2].C[Si](C)(Cl)CN([O-])[OH:1]
bonds: broken C2–H3; formed O1–H3
reaction energy: +2.07 ± 0.09 eV
barrier: 2.10 ± 0.09 eV